Calculated reaction path (electronic energies, gas phase; ±1.4 kcal/mol)

C=CC(CCC)/N=C1\OOS1 → C=CC(CCC)N1C(=O)S1=O ([2,3] sigmatropic shift)

Start (Å)
C 1.519 1.701 2.098
C 0.905 1.641 0.919
C 0.150 0.436 0.441
C 0.743 -0.136 -0.840
C 0.046 -1.406 -1.302
C 0.645 -1.957 -2.587
N -1.244 0.831 0.173
C -2.075 0.756 1.092
O -1.924 0.326 2.402
O -3.334 0.522 2.807
S -3.779 1.107 1.252
H 2.066 2.581 2.406
H 1.487 0.866 2.787
H 0.929 2.484 0.238
H 0.186 -0.331 1.223
H 1.803 -0.335 -0.664
H 0.680 0.628 -1.618
H -1.016 -1.195 -1.446
H 0.112 -2.158 -0.511
H 0.147 -2.874 -2.897
H 0.549 -1.234 -3.398
H 1.705 -2.176 -2.461

Saddle point (Å), 13.3 kcal/mol above the start
C 1.459 1.541 2.264
C 1.050 1.466 1.001
C 0.220 0.332 0.465
C 0.742 -0.156 -0.878
C 0.010 -1.377 -1.412
C 0.527 -1.794 -2.781
N -1.164 0.803 0.285
C -1.971 0.798 1.243
O -1.707 0.536 2.539
O -3.435 0.874 2.920
S -3.724 0.911 1.318
H 2.051 2.373 2.617
H 1.192 0.776 2.982
H 1.296 2.250 0.291
H 0.235 -0.487 1.193
H 1.805 -0.383 -0.768
H 0.659 0.668 -1.593
H -1.059 -1.159 -1.468
H 0.125 -2.203 -0.705
H 0.020 -2.685 -3.147
H 0.373 -0.998 -3.511
H 1.596 -2.008 -2.746

Product (Å), -60.5 kcal/mol from the start
C 2.630 1.423 1.428
C 1.522 1.455 0.691
C 0.547 0.322 0.623
C 0.320 -0.176 -0.797
C -0.550 -1.423 -0.882
C -0.744 -1.874 -2.323
N -0.750 0.758 1.170
C -1.336 1.097 2.292
O -1.284 1.113 3.478
O -3.293 0.441 0.328
S -2.304 1.446 0.702
H 3.319 2.255 1.442
H 2.872 0.563 2.037
H 1.282 2.325 0.090
H 0.885 -0.497 1.262
H 1.300 -0.374 -1.235
H -0.124 0.635 -1.382
H -1.522 -1.230 -0.427
H -0.082 -2.223 -0.305
H -1.361 -2.769 -2.374
H -1.238 -1.098 -2.908
H 0.212 -2.095 -2.799

Bond lengths, start to saddle to product (Å; atoms in order): O9-O10 1.48, 1.80, 3.80; N7-S11 2.77, 2.76, 1.76


N#CC1(Cl)SC=C1N → N#C/C(Cl)=C(/N)C=S (ring opening)

Start (Å)
N 0.141 -2.576 1.571
C -0.029 -1.458 1.330
C -0.253 -0.058 1.003
Cl -1.912 0.396 1.436
S 1.069 1.057 1.663
C 1.151 1.164 -0.121
C 0.135 0.337 -0.400
N -0.427 -0.217 -1.528
H 1.853 1.724 -0.715
H -1.429 -0.333 -1.466
H -0.160 0.230 -2.390

Saddle point (Å), 22.4 kcal/mol above the start
N 0.340 -2.401 1.935
C 0.017 -1.392 1.463
C -0.478 -0.192 0.855
Cl -2.173 0.030 1.140
S 1.453 1.074 1.587
C 1.326 0.819 -0.090
C 0.085 0.312 -0.379
N -0.550 0.222 -1.600
H 2.129 0.995 -0.790
H -1.431 -0.264 -1.594
H -0.578 1.067 -2.144

Product (Å), -9.0 kcal/mol from the start
N 0.340 -1.950 2.566
C -0.066 -1.317 1.682
C -0.668 -0.618 0.606
Cl -2.339 -0.984 0.353
S 2.234 0.724 1.230
C 1.391 0.563 -0.137
C -0.032 0.216 -0.258
N -0.649 0.708 -1.378
H 1.866 0.750 -1.099
H -1.649 0.611 -1.426
H -0.287 1.566 -1.756

Bond lengths, start to saddle to product (Å; atoms in order): C3-S5 1.85, 2.42, 3.26